Calculated reactions, lowest barriers found (electronic energies, gas phase; reactants and products apart; closed-shell steps only)

product, reaction energy, barrier (kcal/mol)

CC1=C(O)C[C@]2(C)N[C@H]12
C=C(O)/C(C)=C\C(C)=N	1.7 ± 0.6	45.4 ± 2.1
CC1=[NH+][CH-]C(C)=C(O)C1	12.3 ± 0.6	48.8 ± 2.1
CC1=CC(C)(N)C=C1O	-10.7 ± 0.6	56.6 ± 0.6
CC1=CC(C)(N)CC1=O	-26.3 ± 0.6	59.6 ± 2.1
CC1=CC(O)=C(C)C1N	-10.0 ± 0.6	65.7 ± 0.6
C[C@@H]1C(=O)C[C@]2(C)N[C@H]12	-11.9 ± 0.6	67.5 ± 0.6
CC1=C(O)CC(C)N=C1	-15.8 ± 0.6	69.8 ± 0.6
C=C1CC(O)=C(C)C1N	-8.3 ± 0.6	70.4 ± 0.6
CC(=C=O)C1NC1(C)C	12.4 ± 0.6	87.1 ± 0.6

* * *

N#Cc1ccc(C[C@H](F)[C@@H]2CO2)cc1
CC(=O)C(F)Cc1ccc(C#N)cc1	-28.2 ± 1.0	62.0 ± 2.3

* * *

CC(F)CCl
CC(Cl)CF	1.2 ± 0.3	60.9 ± 0.3
C=CCCl.F	16.9 ± 0.3	62.3 ± 0.3
C/C=C\Cl.F	14.6 ± 0.4	63.5 ± 0.3
C/C=C/Cl.F	15.2 ± 0.4	64.2 ± 0.3
C=C(C)F.Cl	16.4 ± 0.3	67.7 ± 0.3
CC(C)(F)Cl	-5.0 ± 0.3	72.0 ± 0.4

* * *

NCC(F)C(F)F
NC(CF)C(F)F	-1.1 ± 0.5	64.1 ± 0.5
F.N/C=C/C(F)F	7.1 ± 0.5	66.5 ± 0.5
[NH3+]C[C-](F)C(F)F	63.4 ± 0.5	66.5 ± 0.5
C=N.F.F/C=C/F	50.7 ± 0.5	75.5 ± 0.5
F.NC/C(F)=C\F	24.1 ± 0.5	76.6 ± 0.5
F.NC/C(F)=C/F	23.5 ± 0.5	76.7 ± 0.5
F.NCC=C(F)F	18.5 ± 0.5	77.5 ± 0.5

* * *

CN(Br)CN.O=C(Cl)N1CN1
CN(Br)CNC(O)(Cl)N1CN1	-7.6 ± 0.8	33.8 ± 0.8

* * *

C=C(C)/C(N)=C/N
CC1=C(N)C(N)C1	9.1 ± 0.5	37.2 ± 0.5
CC(C)=C([NH-])C=[NH2+]	29.6 ± 2.1	58.5 ± 0.6
C[C@H]1C[C@H](N)C1=N	7.1 ± 0.5	85.9 ± 2.1